Calculated relative energies of isomers, kJ/mol (electronic energies, gas phase; best shapes found; from a machine-learned potential)

isomer,energy
CS(=O)c1cc(S(C)(=O)=O)on1,0
[CH2-][S+](O)c1cc(S(C)(=O)=O)on1,127 ± 4
C=S(=O)(O)c1cc(S(C)=O)no1,192 ± 4
[CH2-][S+]1OC2C1=NOC2S(C)(=O)=O,232 ± 4

---

isomer,energy
CNC(=S)C(N)C(=O)Cl,0
CNC(=S)/C(N)=C(\O)Cl,21 ± 3
CN/C(S)=C(\N)C(=O)Cl,32 ± 3
C[NH2+]C(=S)/C(N)=C(\[O-])Cl,67 ± 3
C/N=C(S)\C(N)=C(/O)Cl,130 ± 3

---

isomer,energy
C[C@]1(S)CSC[C@@H](N)O1,0
CSCC(N)OC(C)=S,11 ± 3
CC(N)(S)CSCC=O,32 ± 3
CC(=S)CSCC(N)O,43 ± 3
C/C(S)=C\SCC(N)O,43 ± 3
CC(O)(S)CSCC=N,49 ± 3
[CH2-][S+]1CC(C)(S)OC1N,223 ± 3

---

isomer,energy
CC(=S)SCN=N,0
C=NNSC(C)=S,14 ± 2
C=C1SCNNS1,19 ± 2
C=NNSC(=C)S,62 ± 2
C=NN[SH+]C(=C)[S-],199 ± 2

---

isomer,energy
O=Cc1cc(S)no1,0
O=Cc1cc(=S)[nH]o1,40 ± 2
[OH+]=Cc1cc([S-])no1,197 ± 9

---

isomer,energy
C[C@]1(S)CO[C@H](O)C1,0
CC(S)(CO)CC=O,24 ± 2
C[C@]1(CO)S[C@H]1CO,42 ± 2
C[C@]1(CO)S[C@@H]1CO,45 ± 2
CC(S)(/C=C/O)CO,57 ± 2